Calculated reactions, lowest barriers found (gas phase, no zero-point energy; products apart; from a machine-learned potential)

# NC1(C(=O)SF)CCN1
  F.N=C1CCN1.O=C=S   barrier 46 ± 1 kcal/mol, energy change -15 ± 1 kcal/mol
  FS.NC1=NCC1.[C-]#[O+]   barrier 50 ± 1 kcal/mol, energy change 30 ± 1 kcal/mol
  N=C(CCN)C(=O)SF   barrier 51 ± 1 kcal/mol, energy change -7 ± 1 kcal/mol

# C=C1SSN2CC(C)B12
  C=C([S-])B1C(C)C[N+]1=S   barrier 36 ± 2 kcal/mol, energy change 32 ± 2 kcal/mol
  C=C1SS[N+]2=CC(C)[BH-]12   barrier 57 ± 1 kcal/mol, energy change 22 ± 1 kcal/mol